[R]C=N with ammonia (addition): computed barriers against R (gas phase, electronic energies; relative to separate molecules; lowest routes found)

R = 2-hydroxyethyl: N.N=CCCO → NC(N)CCO

| R | barrier (kJ/mol) | reaction energy (kJ/mol) |
|---|---|---|
| cyanomethyl | 176 ± 2 | -67 ± 2 |
| 2-hydroxyethyl | 176 ± 2 | -39 ± 2 |
| cyano | 180 ± 1 | -65 ± 1 |
| H | 182 ± 1 | -65 ± 1 |
| formyl | 183 ± 2 | -61 ± 2 |
| trimethylsilyl | 183 ± 2 | -56 ± 2 |
| isopropyl | 186 ± 2 | -52 ± 2 |
| cyclobutyl | 191 ± 2 | -52 ± 2 |
| ethynyl | 196 ± 2 | -50 ± 1 |
| 2-oxopropyl | 200 ± 2 | -64 ± 2 |
| dihydroxyboryl | 211 ± 2 | -52 ± 2 |